Computed reactions, easiest found (gas phase, electronic energies; from a machine-learned potential, ±1.6 kJ/mol)

**C=C[CH+]CCl**

| product | barrier (kJ/mol) | reaction energy (kJ/mol) | kind |
|---|---|---|---|
| C=CC[CH+]Cl | 66 | 26 | [1,2] hydrogen shift |
| [CH2+][C@H]1C[C@@H]1Cl | 83 | 19 |  |